Lowest calculated barriers found (electronic energies, gas phase; relative to separate molecules; products apart, ions in contact; closed-shell steps only)

reactant: C=NCOCC.[C-]#[N+]C[C]N=S
product: [C-]#[N+]C[C]N(S)C/N=C\OCC
barrier: 48.8 ± 2.2 kcal/mol
reaction energy: -0.2 ± 0.9 kcal/mol

reactant: C=NCOCC.[C-]#[N+]C[C]N=S
product: C=C=NS.CCOC/N=C/C#N
barrier: 63.4 ± 2.2 kcal/mol
reaction energy: -21.0 ± 0.8 kcal/mol

reactant: C=NCOCC.[C-]#[N+]C[C]N=S
product: CCOCNC=C=NCC#[N+][S-]
barrier: 65.2 ± 7.1 kcal/mol
reaction energy: -18.5 ± 0.8 kcal/mol

* * *

reactant: O=C1CC(=O)N([N+](=O)[O-])C(=O)N1
product: O=C1CC(O[N+](=O)[O-])=NC(=O)N1
barrier: 29.6 ± 0.8 kcal/mol
reaction energy: +17.4 ± 0.8 kcal/mol

reactant: O=C1CC(=O)N([N+](=O)[O-])C(=O)N1
product: O=C1CC(=O)O/[N+]([O-])=N/C(=O)N1
barrier: 37.7 ± 0.8 kcal/mol
reaction energy: +30.8 ± 0.8 kcal/mol

reactant: O=C1CC(=O)N([N+](=O)[O-])C(=O)N1
product: O=C=CC(=O)NC(=O)/N=[N+](\[O-])O
barrier: 56.2 ± 0.8 kcal/mol
reaction energy: +33.0 ± 0.8 kcal/mol

reactant: O=C1CC(=O)N([N+](=O)[O-])C(=O)N1
product: C=C([O-])NC(=O)N=C=O.O=[N+]=O
barrier: 59.5 ± 2.2 kcal/mol
reaction energy: +44.4 ± 2.2 kcal/mol

reactant: O=C1CC(=O)N([N+](=O)[O-])C(=O)N1
product: O=C=NC(=O)CC(=O)/N=[N+](\[O-])O
barrier: 64.5 ± 0.8 kcal/mol
reaction energy: +25.0 ± 0.8 kcal/mol

reactant: O=C1CC(=O)N([N+](=O)[O-])C(=O)N1
product: N=C([O-])CC(=O)N=C=O.O=[N+]=O
barrier: 75.0 ± 2.2 kcal/mol
reaction energy: +63.0 ± 2.2 kcal/mol

* * *

reactant: CCC1(Cl)C=CNOC1
product: C=O.CC/C(Cl)=C\C=N
barrier: 31.1 ± 0.7 kcal/mol
reaction energy: -5.1 ± 0.7 kcal/mol

reactant: CCC1(Cl)C=CNOC1
product: CCC1(Cl)C=C[NH+]([O-])C1
barrier: 62.8 ± 2.1 kcal/mol
reaction energy: +19.7 ± 0.6 kcal/mol

reactant: CCC1(Cl)C=CNOC1
product: C=C.ClC1=CCNOC1
barrier: 67.6 ± 0.6 kcal/mol
reaction energy: +31.0 ± 0.6 kcal/mol

* * *

reactant: C=C(C)C(C)=C=C(C)CC
product: CC/C(C)=C1/CC(C)=C1C
barrier: 38.4 ± 0.4 kcal/mol
reaction energy: -5.0 ± 0.4 kcal/mol

reactant: C=C(C)C(C)=C=C(C)CC
product: C=C(CC)C1=C(C)C1(C)C
barrier: 56.5 ± 0.5 kcal/mol
reaction energy: +17.2 ± 0.4 kcal/mol

reactant: C=C(C)C(C)=C=C(C)CC
product: C=C(/C=C(/C)C(=C)C)CC
barrier: 71.7 ± 0.4 kcal/mol
reaction energy: -5.2 ± 0.4 kcal/mol

reactant: C=C(C)C(C)=C=C(C)CC
product: C=C1CC(C)(CC)C=C1C
barrier: 106.0 ± 0.4 kcal/mol
reaction energy: -27.2 ± 0.4 kcal/mol

* * *

reactant: CC(O)CO[N+](=O)[O-]
product: CC(O)C=O.O=NO
barrier: 45.8 ± 0.6 kcal/mol
reaction energy: -18.6 ± 0.6 kcal/mol

* * *

reactant: CC(N=O)NN
product: CC([N-]O)[NH+]=N
barrier: 22.6 ± 0.4 kcal/mol
reaction energy: +22.1 ± 0.4 kcal/mol

reactant: CC(N=O)NN
product: C/C=N/O.N=N
barrier: 25.9 ± 0.4 kcal/mol
reaction energy: +4.1 ± 0.4 kcal/mol

reactant: CC(N=O)NN
product: C/C(N[O-])=[NH+]\N
barrier: 42.6 ± 0.4 kcal/mol
reaction energy: -12.0 ± 0.4 kcal/mol

reactant: CC(N=O)NN
product: CC(N=[NH2+])[N-]O
barrier: 49.7 ± 2.0 kcal/mol
reaction energy: +32.1 ± 2.0 kcal/mol

reactant: CC(N=O)NN
product: C/C(=N\O)NN
barrier: 63.2 ± 0.5 kcal/mol
reaction energy: -22.4 ± 0.4 kcal/mol